Calculated reactions, lowest barriers found (gas phase, electronic energies; products apart; closed-shell steps only)

**CC(=O)[C@@H]1CC[C@H]1N**

| product | barrier (kJ/mol) | reaction energy (kJ/mol) |
|---|---|---|
| CC1=CCCC(N)O1 | 165 ± 2 | -50 ± 2 |
| CC(=O)C1C=CC1.N | 310 ± 2 | 93 ± 2 |
| CC(=O)CCCC=N | 336 ± 2 | -33 ± 2 |
| CCC(C=N)C(C)=O | 373 ± 2 | -29 ± 2 |

**CC[C@@H]1CN[C@@H](O)O1**

| product | barrier (kJ/mol) | reaction energy (kJ/mol) |
|---|---|---|
| CCC(CN)OC=O | 152 ± 2 | -20 ± 2 |
| CCC(O)CNC=O | 153 ± 2 | -39 ± 2 |
| CCC1CN=CO1.O | 196 ± 2 | 26 ± 2 |
| CCC(O)C/N=C\O | 245 ± 3 | 19 ± 2 |
| CCC(O)C/N=C/O | 260 ± 2 | 18 ± 2 |
| CC[C-]1C[NH2+]C(O)O1 | 345 ± 2 | 287 ± 2 |
| CCCCNC(=O)O | 392 ± 9 | -111 ± 2 |

**CCC(O)(OC)C(O)O**

| product | barrier (kJ/mol) | reaction energy (kJ/mol) |
|---|---|---|
| CCC(O)(C=O)OC.O | 183 ± 2 | 42 ± 2 |
| C/C=C(/O)C(O)O.CO | 305 ± 2 | 100 ± 2 |

**OCC[C@@H]1CCC=C[C@@]1(O)S**

| product | barrier (kJ/mol) | reaction energy (kJ/mol) |
|---|---|---|
| O.OCCC1CCC=CC1=S | 163 ± 3 | 23 ± 3 |
| O.OCCC1CC=CC=C1S | 276 ± 3 | 44 ± 3 |
| C=CCCC(CCO)C(=O)S | 337 ± 9 | 17 ± 3 |

**OC#CC1=NC1**

| product | barrier (kJ/mol) | reaction energy (kJ/mol) |
|---|---|---|
| O=C=C=C1CN1 | 204 ± 2 | -72 ± 2 |
| O=C=CC1=NC1 | 255 ± 2 | -144 ± 2 |
| OC=C=C1C=N1 | 358 ± 2 | 17 ± 2 |

**CCN1CCC1CO**

| product | barrier (kJ/mol) | reaction energy (kJ/mol) |
|---|---|---|
| C=CCO.C=NCC | 274 ± 9 | 83 ± 2 |
| C=C.CC/N=C/CO | 278 ± 9 | 61 ± 2 |
| C=C1CCN1CC.O | 332 ± 2 | 43 ± 2 |
| C=O.CCN1CCC1 | 412 ± 2 | 105 ± 2 |